Lowest calculated barriers found (gas phase, electronic energies; products apart)

C=C[C@@H]([C@H](C)Cl)[C@@H]1C=N1
→ C=C[C@H](CC#N)[C@H](C)Cl: barrier 188 ± 9 kJ/mol; reaction energy -183 ± 3 kJ/mol

CC(=N)C(N)C=N
→ C#N.C/C(N)=C/N: barrier 159 ± 2 kJ/mol; reaction energy 42 ± 2 kJ/mol
→ C=C=N.N/C=C\N: barrier 312 ± 2 kJ/mol; reaction energy 139 ± 2 kJ/mol
→ C=C1NNCC1N: barrier 321 ± 9 kJ/mol; reaction energy 83 ± 2 kJ/mol